Computed activation energies (gas phase, electronic energies; relative to separate molecules; closed-shell steps only; machine-learned potential)

# COC(=N)[C@H]1S[C@@H]1C

| product | barrier (kcal/mol) |
|---|---|
| COC(=N)/C=C(/C)S | 55.4 ± 2.1 |
| C/C=C(\S)C(=N)OC | 58.8 ± 2.1 |
| C=CC(S)C(=N)OC | 63.0 ± 0.6 |
| COC(=N)C(C)C=S | 64.5 ± 0.6 |

# CC(C=O)NO.O=CPC1CS1

| product | barrier (kcal/mol) |
|---|---|
| C[C@H](NO)[C@@H](O)O/C=P\[C@@H]1CS1 | 26.0 ± 0.9 |
| C/C(=C/O[C@H](O)P[C@@H]1CS1)NO | 33.2 ± 0.8 |

# CO/C(C)=C/N=C/F

| product | barrier (kcal/mol) |
|---|---|
| C=[O+][C-](C)C/N=C/F | 60.9 ± 0.6 |

# C/C=C\S.C1=NCCCO1

| product | barrier (kcal/mol) |
|---|---|
| CC(C=S)N1CCCOC1 | 38.8 ± 0.7 |
| C[C@H](CS)[C@@H]1N=CCCO1 | 39.7 ± 0.7 |

# CCCOC1(C)CO1

| product | barrier (kcal/mol) |
|---|---|
| CCCOC(C)C=O | 44.6 ± 0.3 |
| C=C(CO)OCCC | 52.3 ± 0.3 |
| CCCOC(=O)CC | 68.0 ± 2.1 |
| C=CC.CC1(O)CO1 | 68.3 ± 0.3 |
| C=C1CO1.CCCO | 78.2 ± 0.3 |

# C/C=C(\Cl)C(C)(N)Cl

| product | barrier (kcal/mol) |
|---|---|
| C/C=C(\Cl)C(C)=N.Cl | 20.0 ± 0.6 |
| C[C@H]1C(Cl)(Cl)[C@@]1(C)N | 44.6 ± 0.6 |
| CCC(Cl)(Cl)C(C)=N | 57.4 ± 0.6 |
| C=C/C(Cl)=C(\C)Cl.N | 78.0 ± 0.6 |
| C=C(Cl)/C(Cl)=C/C.N | 78.2 ± 0.6 |
| CC[C@]1(Cl)N[C@@]1(C)Cl | 82.8 ± 0.6 |
| C/C=C\Cl.CC(=N)Cl | 98.4 ± 0.6 |

# C=CN=C(O)O.CN1CC1=C=O

| product | barrier (kcal/mol) |
|---|---|
| CN1C[C@]12[C]O[C@@H](N=C(O)O)C2 | 15.5 ± 0.8 |

# C=CC(F)C(C)=C=S

| product | barrier (kcal/mol) |
|---|---|
| C[C@]12C(=S)C[C@H]1[C@@H]2F | 26.8 ± 0.6 |
| CC#CSC/C=C/F | 35.6 ± 0.6 |
| CC1=CC(CF)C1=S | 68.4 ± 2.1 |
| C=C=CF.CC#CS | 71.6 ± 0.6 |